Loss of chloride, calculated (gas phase, no zero-point energy; relative to the pair in contact; products in contact; machine-learned potential, ±0.6 kcal/mol)

(reaction energy, barrier; kcal/mol)
- COC(=O)OCCl.[CH2-]C#N → C=O.COC(=O)CC#N.[Cl-]: -45.7, 0.5
- COC(=O)OCCCl.[F-] → C=COC(=O)OC.F.[Cl-]: -19.5, 7.2
- COC(=O)OCCCl.[BH4-] → B.CCOC(=O)OC.[Cl-]: -13.9, 18.7
- COC(=O)OCCCl.[C-]#N → C#N.C=COC(=O)OC.[Cl-]: -19.1, 20.3
- C=CCCl.C=[N+]([O-])[O-] → C=C=C.C[N+](=O)[O-].[Cl-]: -7.8, 29.3
- C=CCCl.C=[N+]([O-])[O-] → C=C=C.C=[N+]([O-])O.[Cl-]: +4.6, 31.2